Calculated reactions (electronic energies, gas phase; closed-shell steps only)

C=C[C@@H](C)/C=C/[C@@](SC)([NH2:1])[SH:2] → C=C[C@@H](C)/C=C/[C@@](SC)([NH3+:1])[S-:2] ([1,3] hydrogen shift): broken S2–H3; formed N1–H3; Ea = 1.32 ± 0.03 eV

C=C[C@@H](C)/[CH:1]=[CH:2]/[C@@:3](SC)([NH2:4])[SH:5] → C=C[C@@H](C)[CH2:1][C@@H:2]([C:3](SC)=[NH:4])[SH:5] (rearrangement): broken C3–S5, N4–H6; formed C1–H6, C2–S5; Ea = 2.51 ± 0.03 eV

C=C[C@@H](C)/C=[CH:1]/[C@:2](N)(SC)[SH:3] → C=CC(C)C=[CH2:1].CS[C:2](N)=[S:3] (fragmentation): broken C1–C2, S3–H4; formed C1–H4; Ea = 2.92 ± 0.04 eV

Brc1cc[cH:1][c:2]([CH3:3])c1 → BrC1=C[C@H:2]2[C@@H:1](C=C1)[CH2:3]2 (rearrangement): broken C3–H4; formed C1–C3, C2–H4; Ea = 3.80 ± 0.09 eV

Brc1cc([CH3:2])cc[cH:1]1 → BrC1=CC(=[CH2:2])C=C[CH2:1]1 ([1,5] hydrogen shift): broken C2–H3; formed C1–H3; Ea = 4.30 ± 0.03 eV

Cc1[cH:1]ccc(Br)[cH:2]1 → CC1=[C:1]=CC=C(Br)[CH2:2]1 (rearrangement): broken C1–H3; formed C2–H3; Ea = 4.78 ± 0.03 eV

COCc1cc[cH:1][c:2](C[SH:3])c1 → COCC1=C[C:2]2(C[S:3]2)[CH2:1]C=C1 (rearrangement): broken S3–H4; formed C1–H4, C2–S3; Ea = 2.60 ± 0.09 eV

COCc1ccc[c:1]([CH2:2][SH:3])c1 → COCc1ccc[cH:1]c1.[CH2:2]=[S:3] (fragmentation): broken C1–C2, S3–H4; formed C1–H4; Ea = 3.06 ± 0.09 eV

SC[c:2]1cc[cH:1]c(CO[CH3:3])c1 → SC[C@H:2]1C=C[C@H:1]2C(=C1)CO[CH2:3]2 (rearrangement): broken C3–H4; formed C1–C3, C2–H4; Ea = 4.09 ± 0.09 eV

COCc1[cH:1]ccc(CS)[cH:2]1 → COCC1=[C:2]=C(CS)C=C[CH2:1]1 ([1,5] hydrogen shift): broken C2–H3; formed C1–H3; Ea = 4.71 ± 0.04 eV

C=C(N)[P:3](/[C:2](=C\N)N=[CH2:1])[CH3:4] → C=C(N)[P:3]=[CH2:4].NC=[C:2]=N[CH3:1] (fragmentation): broken C2–P3, C4–H5; formed C1–H5; Ea = 2.37 ± 0.03 eV

C=C(P(C)/C(N=[CH2:1])=[CH:2]\N)[NH2:3] → C=C1P(C)/C(=N/[CH3:1])[CH:2](N)[NH:3]1 (rearrangement): broken N3–H4; formed C1–H4, C2–N3; Ea = 2.61 ± 0.03 eV

CO[C@H]1COC[NH:1][C@@H:2]1[NH2:3] → COC(COC[NH2:1])[CH:2]=[NH:3] (rearrangement): broken N1–C2, N3–H4; formed N1–H4; Ea = 2.63 ± 0.03 eV

CO[C@H]1C[O:1][CH2:2][NH:3][C@@H]1N → CO[C@@H](C[OH:1])[C@@H](N)[N:3]=[CH2:2] (rearrangement): broken O1–C2, N3–H4; formed O1–H4; Ea = 2.80 ± 0.03 eV

Cc1ccc[c:1](C[OH:3])[cH:2]1 → CC1=CC=C[C:1]2(C[O:3]2)[CH2:2]1 (rearrangement): broken O3–H4; formed C1–O3, C2–H4; Ea = 3.42 ± 0.02 eV

Cc1ccc[c:1]([CH2:2][OH:3])c1 → Cc1ccc[cH:1]c1.[CH2:2]=[O:3] (loss of formaldehyde): broken C1–C2, O3–H4; formed C1–H4; Ea = 3.91 ± 0.02 eV

Cc1cc([CH2:2]O)cc[cH:1]1 → CC1=C/C(=[CH:2]\O)C=C[CH2:1]1 ([1,5] hydrogen shift): broken C2–H3; formed C1–H3; Ea = 3.97 ± 0.02 eV

COc1cc[cH:1]c([CH2:2][C:3](=O)[OH:4])c1 → COC1=CC(=[CH2:2])[CH2:1]C=C1.O=[C:3]=[O:4] (loss of carbon dioxide): broken C2–C3, O4–H5; formed C1–H5; Ea = 2.22 ± 0.02 eV

COc1cccc([CH2:1][C:2](=O)[OH:3])c1 → COc1cccc([CH3:1])c1.O=[C:2]=[O:3] (loss of carbon dioxide): broken C1–C2, O3–H4; formed C1–H4; Ea = 3.23 ± 0.02 eV

CC(C)[C:1](CN[PH:3]O)=[S:2] → CC(C)[CH:1]1CN[P:3](O)[S:2]1 (rearrangement): broken P3–H4; formed C1–H4, S2–P3; Ea = 1.30 ± 0.03 eV

CC(C)[C:1](CNP[OH:3])=[S:2] → CC(C)[C:1]1([SH:2])CNP[O:3]1 (rearrangement): broken O3–H4; formed C1–O3, S2–H4; Ea = 1.61 ± 0.03 eV

CC(C)C(=S)C[NH:1][PH:2]O → CC(C)C(=S)C[NH2+:1][P-:2]O ([1,2] hydrogen shift): broken P2–H3; formed N1–H3; Ea = 2.90 ± 0.03 eV

CC(C)[C:1](=S)CNP[OH:2] → CC(C)[CH:1]([S-])CN[PH]#[O+:2] ([1,5] hydrogen shift): broken O2–H3; formed C1–H3; Ea = 2.91 ± 0.10 eV